Calculated reactions, lowest barriers found (gas phase, no zero-point energy; reactants and products apart; closed-shell steps only; from a machine-learned potential)

product, reaction energy, barrier (kcal/mol)

**O[SiH2]S**
[OH2+][SiH2][S-]	33.6 ± 0.2	39.3 ± 0.2
O[SiH]=S.[H][H]	24.2 ± 0.2	47.2 ± 0.2
[O-][SiH2][SH2+]	49.5 ± 0.2	53.8 ± 0.2
O=[SiH]S.[H][H]	51.6 ± 0.2	63.9 ± 0.2

**CN1BCC1.NN1NN1**
CN1CCB1N1NN1N.[H][H]	-7.7 ± 0.6	52.5 ± 0.6

**C1=CC(Oc2ccccc2)CO1**
C/C(=C\C=O)Oc1ccccc1	-7.0 ± 0.5	67.6 ± 0.5

**C=C(S)C(N)C(C)C**
CC(=S)C(N)C(C)C	-4.8 ± 0.6	55.5 ± 0.6
CC(C)[C@@H]1N[C@@]1(C)S	6.9 ± 0.6	72.9 ± 0.6
CC(C)[C@@H]1N[C@]1(C)S	7.8 ± 0.6	74.4 ± 0.6
C=C(S)C=C(C)C.N	12.1 ± 0.6	77.9 ± 0.6
C=C=C(N)C(C)C.S	31.1 ± 0.6	88.1 ± 0.6